Loss of ethanol, calculated (gas phase, no zero-point energy; products apart; closed-shell steps only; from a machine-learned potential)

(barrier, reaction energy; kJ/mol)
CCON(N)C(C)C → CC(C)N=N.CCO: 148 ± 2, -59 ± 2
N/C=N\CCCO → C=NC=N.CCO: 299 ± 2, 125 ± 2
CCOC(C)(F)CC=N → C=C(F)CC=N.CCO: 323 ± 3, 117 ± 3
CCO[C@H]1C[C@H]1COC → CCO.COCC1C=C1: 337 ± 2, 175 ± 2
O=C(CCO)C(=O)CB(O)O → CCO.O=C1CB(O)OC1=O: 344 ± 3, 46 ± 3
CC(CCO)CCO → C/C=C/CO.CCO: 391 ± 8, 92 ± 1